Calculated start, saddle point and product (gas phase, electronic energies; from a machine-learned potential, ±3 kJ/mol)

C=C1CC(=C=O)C(F)N1C → C=C1C/C(=C\[O-])C(F)[N+]1=C ([1,5] hydrogen shift)

18
reactant, positions in Å
C -2.113 -0.605 -0.397
C -0.894 -0.304 0.060
C -0.556 0.144 1.466
C 0.902 0.522 1.323
C 1.742 0.806 2.288
O 2.480 1.058 3.150
C 1.295 0.464 -0.114
F 1.271 1.755 -0.694
N 0.290 -0.356 -0.673
C 0.258 -0.562 -2.101
H -2.285 -0.894 -1.422
H -2.959 -0.570 0.271
H -0.704 -0.665 2.179
H -1.184 0.983 1.759
H 2.296 0.094 -0.323
H -0.218 -1.516 -2.320
H -0.291 0.234 -2.613
H 1.277 -0.584 -2.477

18
transition state, 277 kJ/mol above the reactant
C -2.202 -0.367 -0.453
C -1.046 0.184 -0.101
C -0.577 0.707 1.242
C 0.943 0.669 1.031
C 1.490 -0.651 1.152
O 1.898 -1.369 2.018
C 1.082 1.153 -0.360
F 0.681 2.446 -0.524
N 0.087 0.259 -0.999
C 0.611 -0.896 -1.463
H -2.368 -0.756 -1.447
H -3.009 -0.425 0.261
H -0.909 0.064 2.052
H -0.918 1.723 1.438
H 2.048 1.014 -0.837
H 1.407 -1.160 -0.005
H -0.029 -1.765 -1.468
H 1.418 -0.826 -2.179

18
product, 167 kJ/mol relative to the reactant
C -2.354 -0.321 -0.387
C -1.091 -0.038 -0.073
C -0.479 0.251 1.270
C 0.974 0.284 0.921
C 2.012 -0.202 1.755
O 1.853 -0.580 2.915
C 1.161 0.614 -0.464
F 1.103 1.995 -0.812
N -0.040 0.016 -1.046
C -0.089 -0.459 -2.260
H -2.681 -0.519 -1.396
H -3.094 -0.343 0.397
H -0.691 -0.542 1.988
H -0.868 1.186 1.682
H 2.062 0.240 -0.944
H 3.014 -0.242 1.291
H -0.916 -1.087 -2.549
H 0.731 -0.252 -2.927

Changing bonds at start, saddle and product (Å; atoms numbered as listed): C10–H16 1.09, 1.68, 4.72; C5–H16 5.52, 1.27, 1.11


C/N=N/[C@@H](C)[C@@]1(CS)CO1 → C/N=N/[C@@H](C)[C@@H](C=O)CS

22
reactant, positions in Å
C -0.114 -2.419 -2.461
N 0.572 -1.518 -1.540
N -0.147 -0.580 -1.168
C 0.568 0.340 -0.260
C 1.017 1.535 -1.084
C -0.389 0.686 0.862
C -0.999 -0.481 1.595
S 0.217 -1.486 2.490
C -0.309 1.963 1.571
O -1.331 1.730 0.595
H -1.142 -2.106 -2.640
H 0.452 -2.435 -3.392
H -0.078 -3.420 -2.036
H 1.429 -0.185 0.157
H 1.627 1.185 -1.914
H 0.158 2.076 -1.474
H 1.622 2.213 -0.486
H -1.765 -0.120 2.278
H -1.471 -1.160 0.886
H 0.594 -0.531 3.348
H 0.427 2.703 1.291
H -0.661 2.010 2.596

22
transition state, 251 kJ/mol above the reactant
C 0.399 -2.252 -2.566
N 0.897 -1.433 -1.464
N 0.107 -0.534 -1.143
C 0.653 0.313 -0.052
C 1.257 1.553 -0.690
C -0.418 0.573 0.961
C -1.230 -0.564 1.460
S -0.190 -1.892 2.150
C -0.941 1.931 1.274
O -2.263 1.881 1.454
H -0.604 -1.953 -2.867
H 1.097 -2.150 -3.395
H 0.418 -3.291 -2.242
H 1.438 -0.262 0.448
H 2.116 1.263 -1.292
H 0.536 2.047 -1.339
H 1.590 2.255 0.073
H -1.959 -0.201 2.184
H -1.797 -1.039 0.657
H 0.258 -1.186 3.195
H -0.748 2.510 0.346
H -0.342 2.431 2.061

22
product, -80 kJ/mol relative to the reactant
C -0.324 -1.678 -2.818
N 0.427 -1.248 -1.641
N 0.019 -0.172 -1.185
C 0.773 0.279 -0.006
C 1.601 1.491 -0.406
C -0.258 0.578 1.090
C -0.784 -0.684 1.760
S 0.460 -1.565 2.743
C -1.399 1.411 0.540
O -2.564 1.195 0.772
H -1.164 -1.016 -3.019
H 0.363 -1.697 -3.662
H -0.663 -2.697 -2.643
H 1.433 -0.523 0.333
H 2.331 1.211 -1.163
H 0.981 2.287 -0.814
H 2.135 1.875 0.463
H -1.647 -0.458 2.379
H -1.113 -1.398 1.004
H 0.535 -0.665 3.728
H -1.107 2.270 -0.086
H 0.238 1.205 1.843

Changing bonds at start, saddle and product (Å; atoms numbered as listed): C6–O10 1.43, 2.31, 2.41; C9–H22 1.08, 1.11, 2.10; C6–H22 2.20, 2.16, 1.10


C[C@@H]1SC[C@@H]1C#N → C=CC(C#N)CS

14
reactant, positions in Å
C 1.227 -1.153 0.062
C 0.530 -0.145 -0.825
S 1.192 1.566 -0.653
C -0.320 1.615 0.380
C -0.848 0.346 -0.310
C -1.584 -0.587 0.539
N -2.136 -1.335 1.227
H 1.238 -0.825 1.099
H 2.258 -1.286 -0.262
H 0.718 -2.116 0.012
H 0.508 -0.478 -1.858
H -0.929 2.504 0.252
H -0.091 1.463 1.431
H -1.475 0.622 -1.155

14
transition state, 247 kJ/mol above the reactant
C 1.474 -0.913 0.170
C 0.382 -0.746 -0.804
S 1.050 2.314 0.027
C -0.385 1.337 0.458
C -0.742 0.204 -0.525
C -1.895 -0.525 0.037
N -2.784 -1.097 0.508
H 2.052 0.026 0.260
H 2.163 -1.700 -0.122
H 1.100 -1.127 1.175
H 0.418 -1.220 -1.772
H -1.222 2.036 0.516
H -0.246 0.949 1.469
H -1.076 0.654 -1.462

14
product, 29 kJ/mol relative to the reactant
C 1.350 -1.240 0.137
C 0.364 -0.934 -0.703
S 0.976 2.300 0.216
C -0.353 1.144 0.630
C -0.670 0.148 -0.487
C -1.969 -0.488 -0.215
N -2.988 -0.982 0.020
H 1.934 1.387 0.030
H 2.034 -2.042 -0.093
H 1.503 -0.716 1.071
H 0.246 -1.500 -1.617
H -1.221 1.776 0.801
H -0.140 0.628 1.564
H -0.780 0.709 -1.418

Changing bonds at start, saddle and product (Å; atoms numbered as listed): C1–H8 1.09, 1.11, 2.69; C2–S3 1.84, 3.24, 3.42; S3–H8 2.96, 2.51, 1.34